Calculated reactions, lowest barriers found (gas phase, no zero-point energy; relative to separate molecules; closed-shell steps only; from a machine-learned potential, ±0.8 kcal/mol)

From C#CCNC.CNC#CC#N

| product | barrier (kcal/mol) | reaction energy (kcal/mol) |
|---|---|---|
| CNC=C=C=NC#CCNC | 81 | -3 |